Calculated relative energies of isomers, eV (electronic energies, gas phase; best shapes found; ±0.03 eV)

COC1=CCCC1CF < CO[C@@]12C[C@@H]1CC[C@@H]2F < C=C/C(OC)=C(\C)CF
0.00, 0.38, 0.79

C=CC1=C(Br)CC(C)=C1 < C=CC1=CC(C)=CC1Br < C=CC1=CC(C)C=C1Br < C=C1C2=C[C@@H](C)C[C@]12Br < C[C@@]12CC=C3[C@@H]1[C@@]3(Br)C2
0.00, 0.02, 0.25, 2.62, 3.19

C/N=C1/[C@@H](S)S[C@@H]1Br < C=N/C(=C\S)C(S)Br < C/N=C(/C=S)C(S)Br < CNC(=C=S)C(S)Br
0.00, 0.17, 0.20, 0.48

C=C1CCN=C(C)CC1 < C=C1CCNCC(=C)C1 < C=C1CCN2CC2(C)C1 < C=CC(=C)CC1(C)CN1 < C=C1CC[N+](=C)[C-](C)C1 < C=C1CC[NH+]2[CH-]C2(C)C1
0.00, 0.51, 0.80, 1.23, 1.60, 2.87

COCCC(=O)C(=O)CNC(C)=O < COCCC(=O)/C(O)=C/NC(C)=O < COCCC1(O)OC(C)=NCC1=O < C=C1NCC(O)(C(=O)CCOC)O1
0.00, 0.13, 0.32, 0.88

C/C(O)=C/C(=O)C(=O)CCCl < CC1=CC(=O)C(O)(CCCl)O1 < CC(=O)CC(=O)C(=O)CCCl < CC1(O)CC(=O)/C(=C/CCl)O1 < CC(=O)CC(=O)C(C=O)CCl < CC(=O)CC(=O)/C(O)=C/CCl
0.00, 0.05, 0.19, 0.24, 0.34, 0.35